Computed reactions, easiest found (gas phase, no zero-point energy; reactants and products apart; closed-shell steps only; machine-learned potential)

C=C(CC)N=O.CC(C)(O)CS

| product | barrier (eV) | reaction energy (eV) |
|---|---|---|
| CC/C(C)=N/OSCC(C)(C)O | 1.53 ± 0.04 | -1.05 ± 0.04 |
| CC/C(C)=N/OCC(C)(O)CS | 2.20 ± 0.04 | -1.32 ± 0.04 |
| CC/C(CCC(C)(C)O)=N/OS | 3.62 ± 0.09 | -0.76 ± 0.04 |
| CC[C@](C)(C[C@](C)(O)CS)N=O | 4.11 ± 0.04 | -0.81 ± 0.04 |

* * *

C=C=NNSC.C[SiH](N)Cl

| product | barrier (eV) | reaction energy (eV) |
|---|---|---|
| CSNN[C]CN[SiH](C)Cl | 1.73 ± 0.03 | 0.39 ± 0.03 |
| CSN/N=C(/C)C[SiH](N)Cl | 3.40 ± 0.03 | -1.62 ± 0.03 |

* * *

C=C(C)N(C#N)C(C)(O)O

| product | barrier (eV) | reaction energy (eV) |
|---|---|---|
| C=C(C)N=C=N.CC(=O)O | 1.04 ± 0.03 | -0.12 ± 0.03 |
| CC(=O)O.CC(C)=NC#N | 1.23 ± 0.03 | -0.59 ± 0.03 |
| C=C(C)NC#N.CC(=O)O | 1.46 ± 0.03 | -0.30 ± 0.03 |
| C=C(C)N(C#N)C(C)=O.O | 1.84 ± 0.03 | -0.05 ± 0.03 |

* * *

C=C(C(C)C)C(F)CC

| product | barrier (eV) | reaction energy (eV) |
|---|---|---|
| C=C(/C=C/C)C(C)C.F | 2.52 ± 0.03 | 0.43 ± 0.03 |
| C/C(=C/F)C(C)C.C=C | 2.66 ± 0.03 | 1.17 ± 0.03 |
| C=CC.C=CC(F)CC | 4.92 ± 0.03 | 1.11 ± 0.03 |

* * *

CC1C(=C=N)OC(=O)NN1C

| product | barrier (eV) | reaction energy (eV) |
|---|---|---|
| C=NNC(=O)O/C(C=N)=C/C | 1.95 ± 0.03 | -0.42 ± 0.03 |
| CC1C(=C=N)OC(O)=NN1C | 2.15 ± 0.03 | 0.47 ± 0.03 |
| C=NC(C)C(=C=N)OC(=N)O | 2.76 ± 0.03 | 0.07 ± 0.03 |
| CC(C(O)=C=N)N(C)N=C=O | 3.19 ± 0.03 | 0.76 ± 0.03 |
| C/N=C(\C)C(=C=N)OC(=N)O | 3.38 ± 0.03 | -0.13 ± 0.03 |
| C=NC(C)C(=C=N)OC(N)=O | 3.39 ± 0.04 | -0.70 ± 0.03 |
| C/N=C(/C)C(=C=N)OC(=N)O | 3.47 ± 0.03 | -0.09 ± 0.03 |

* * *

NC1(Cl)C=NO1.O=C1CCC1=S

| product | barrier (eV) | reaction energy (eV) |
|---|---|---|
| O[C@]1(N[C@@]2(Cl)C=NO2)CCC1=S | 1.53 ± 0.04 | -0.48 ± 0.04 |
| O=C(CCC=S)NC1(Cl)C=NO1 | 2.16 ± 0.04 | -1.48 ± 0.04 |

* * *

C=CN([SiH3])CN

| product | barrier (eV) | reaction energy (eV) |
|---|---|---|
| NC/N=C/C[SiH3] | 1.69 ± 0.02 | 0.36 ± 0.02 |
| C=CN=C.N[SiH3] | 1.77 ± 0.02 | 0.74 ± 0.02 |
| C/C=N/[SiH3].C=N | 2.09 ± 0.02 | 0.85 ± 0.02 |
| C/C=N\[SiH3].C=N | 2.32 ± 0.02 | 0.97 ± 0.02 |
| C=CN[SiH3].C=N | 2.93 ± 0.02 | 0.84 ± 0.02 |

* * *

C/C=N\COCC

| product | barrier (eV) | reaction energy (eV) |
|---|---|---|
| C=NCC.CC=O | 2.04 ± 0.02 | 0.30 ± 0.02 |
| C/C=N\CO.C=C | 3.14 ± 0.02 | 0.78 ± 0.02 |
| C=NC(C)C.C=O | 3.93 ± 0.02 | 0.54 ± 0.02 |

* * *

CC(O)/C(O)=N\N

| product | barrier (eV) | reaction energy (eV) |
|---|---|---|
| CC(O)C(=O)NN | 1.62 ± 0.02 | -0.59 ± 0.02 |
| C=C/C(O)=N\N.O | 3.06 ± 0.02 | 0.54 ± 0.02 |
| C.N=N/C(O)=C/O | 3.63 ± 0.02 | 1.27 ± 0.02 |
| CC(O)=C=NN.O | 3.92 ± 0.02 | 1.53 ± 0.02 |
| CCO.NN=C=O | 3.96 ± 0.02 | 0.72 ± 0.02 |

* * *

CC[C@](O)(N=S)[C@@]1(N)CN1

| product | barrier (eV) | reaction energy (eV) |
|---|---|---|
| CC/C(O)=N/S.NC1=NC1 | 0.98 ± 0.09 | 0.08 ± 0.09 |
| CC/C(O)=N/S.N=C1CN1 | 1.09 ± 0.09 | 0.32 ± 0.09 |
| CCC(O)(N=S)C(=N)CN | 2.27 ± 0.09 | -0.61 ± 0.09 |
| CC/C(=N\SO)C1(N)CN1 | 2.39 ± 0.09 | -0.44 ± 0.09 |
| CCC1(O)N=[SH]NC12CN2 | 2.64 ± 0.09 | 0.61 ± 0.09 |

* * *

CON(C)C=N

| product | barrier (eV) | reaction energy (eV) |
|---|---|---|
| C/N=C/N.C=O | 1.77 ± 0.02 | -0.99 ± 0.02 |
| C/N=C\N.C=O | 1.90 ± 0.02 | -0.92 ± 0.02 |
| C=NC=N.CO | 2.71 ± 0.02 | -0.53 ± 0.02 |
| CN=C=N.CO | 3.20 ± 0.02 | -0.84 ± 0.02 |

* * *

C#CCN(C)C.NN=C=C=O

| product | barrier (eV) | reaction energy (eV) |
|---|---|---|
| C#CCN(C)CC([O-])=C=[NH+]N | 1.94 ± 0.03 | -0.40 ± 0.03 |